Easiest reactions found, calculated (gas phase, electronic energies; relative to separate molecules; ±0.4 kcal/mol)

{
  "reactant": "C=CO.S=C=S",
  "reactions_kcal_mol": [
    {
      "product": "O=CCC(=S)S",
      "reaction_energy": -1.7,
      "barrier": 26.6,
      "type": "addition"
    },
    {
      "product": "OC1CC(=S)S1",
      "reaction_energy": -1.0,
      "barrier": 39.5,
      "type": "[2+2] cycloaddition"
    },
    {
      "product": "O=CCSC=S",
      "reaction_energy": -0.9,
      "barrier": 47.1,
      "type": "addition"
    },
    {
      "product": "C=COC(=S)S",
      "reaction_energy": 7.3,
      "barrier": 49.0,
      "type": "addition"
    },
    {
      "product": "OC1CSC1=S",
      "reaction_energy": -0.8,
      "barrier": 51.2,
      "type": "[2+2] cycloaddition"
    }
  ]
}


{
  "reactant": "O.S=C=S",
  "reactions_kcal_mol": [
    {
      "product": "OC(=S)S",
      "reaction_energy": 5.5,
      "barrier": 50.0,
      "type": "addition"
    },
    {
      "product": "OSC=S",
      "reaction_energy": 20.8,
      "barrier": 85.4,
      "type": "addition"
    }
  ]
}